Lowest calculated barriers found (gas phase, no zero-point energy; products apart; closed-shell steps only)

**CSC1=CC1(C)SC**

| product | barrier (eV) | reaction energy (eV) | kind |
|---|---|---|---|
| C=S.CSC1=C(C)C1 | 1.62 ± 0.02 | 1.24 ± 0.02 |  |
| C=S.CSC1C=C1C | 1.95 ± 0.02 | 1.34 ± 0.03 |  |

**CCC1=C(CON)CCC1O**

| product | barrier (eV) | reaction energy (eV) | kind |
|---|---|---|---|
| C=C1CC[C@@H](O)[C@H]1CC.N=O | 2.10 ± 0.04 | 1.17 ± 0.03 |  |
| CC[C@@H]1[C@]2(CON)CC[C@]12O | 3.49 ± 0.09 | 1.28 ± 0.03 |  |
| CC/C=C(/CCC=O)CON | 3.76 ± 0.03 | 0.48 ± 0.03 |  |
| C=C(CON)/C(CC)=C(\C)O | 4.11 ± 0.03 | 0.60 ± 0.03 |  |

**C=N[C@@]1(C)CCN2N[C@]21N**

| product | barrier (eV) | reaction energy (eV) | kind |
|---|---|---|---|
| C=NC1(C)CCNNC1=N | 2.60 ± 0.03 | -0.44 ± 0.03 |  |

**CSN(O)C(C)(C)C**

| product | barrier (eV) | reaction energy (eV) | kind |
|---|---|---|---|
| CC(C)(C)N=O.CS | 2.22 ± 0.09 | 0.60 ± 0.03 | loss of methanethiol |
| C=C(C)C.CSNO | 3.17 ± 0.02 | 0.88 ± 0.02 |  |

**CCSCC(=S)CO**

| product | barrier (eV) | reaction energy (eV) | kind |
|---|---|---|---|
| C=C(S)CO.CC=S | 1.64 ± 0.02 | 1.04 ± 0.02 |  |
| CCSCC1(S)CO1 | 2.34 ± 0.02 | 0.64 ± 0.02 |  |
| CCS/C=C(/S)CO | 2.39 ± 0.02 | 0.05 ± 0.02 | [1,3] hydrogen shift |
| CCSC/C(S)=C\O | 2.49 ± 0.02 | -0.02 ± 0.02 | [1,3] hydrogen shift |
| OCC1(S)CCSC1 | 2.64 ± 0.02 | -0.71 ± 0.03 |  |

**CCC(=N)C#CN**

| product | barrier (eV) | reaction energy (eV) | kind |
|---|---|---|---|
| CCC(N)=C=C=N | 1.89 ± 0.02 | -0.01 ± 0.02 | [1,5] hydrogen shift |
| CCC(=N)C=C=N | 3.23 ± 0.02 | -0.57 ± 0.02 |  |
| C/C=C(/[NH-])C=C=[NH2+] | 3.38 ± 0.02 | 2.01 ± 0.09 | [1,3] hydrogen shift |
| CC.N#CC#CN | 4.52 ± 0.02 | 0.33 ± 0.02 | loss of ethane |

**N#C/C(Cl)=C1\CC12NN2**

| product | barrier (eV) | reaction energy (eV) | kind |
|---|---|---|---|
| N#C/C(Cl)=C1\C[C-]1[NH+]=N | 2.03 ± 0.03 | 0.13 ± 0.03 | ring opening |

**OC1=NCCN1**

| product | barrier (eV) | reaction energy (eV) | kind |
|---|---|---|---|
| O=C1NCCN1 | 1.72 ± 0.02 | -0.70 ± 0.02 | [1,3] hydrogen shift |
| NCCN=C=O | 2.17 ± 0.02 | 0.04 ± 0.02 |  |
| [OH2+]C1=NCC[N-]1 | 3.43 ± 0.02 | 3.11 ± 0.02 | [1,3] hydrogen shift |
| C/C=N\C(=N)O | 3.44 ± 0.02 | 0.39 ± 0.02 |  |
| C=N[C-](O)[NH+]=C | 3.56 ± 0.09 | 2.36 ± 0.02 | ring opening |
| C=N/C(O)=N\C | 4.59 ± 0.02 | 0.90 ± 0.02 |  |